Calculated barriers (electronic energies, gas phase; relative to separate molecules; closed-shell steps only; from a machine-learned potential)

Start: OCCC=C=S.[SiH3]N1CC1

| product | barrier (kcal/mol) |
|---|---|
| OCC/C=C(\S)[SiH2]N1CC1 | 63.0 ± 2.1 |

Start: CC/C=C1\CCN=N1

| product | barrier (kcal/mol) |
|---|---|
| CCCC1=NN=CC1 | 75.7 ± 0.6 |
| C1CC(C2CC2)N=N1 | 89.6 ± 2.1 |
| C/C=C/C1=NNCC1 | 93.0 ± 0.6 |
| C1CC(C2CC2)=NN1 | 99.7 ± 0.6 |

Start: CCC(C)SC1(O)CCC1

| product | barrier (kcal/mol) |
|---|---|
| CCC(C)S.O=C1CCC1 | 48.9 ± 0.7 |
| CCCC(=O)SC(C)CC | 66.3 ± 2.1 |
| CCC(C)SC1=CCC1.O | 71.8 ± 0.7 |
| CCC(C)O.S=C1CCC1 | 71.9 ± 0.7 |

Start: [BH3-]/[O+]=C\C=O

| product | barrier (kcal/mol) |
|---|---|
| BOC1CO1 | 16.3 ± 0.4 |
| [BH3-][O+]=C=CO | 66.0 ± 0.4 |
| B.O=C=CO | 66.0 ± 0.5 |

Start: CN/N=C(\C)N.CN=C=NC#N

| product | barrier (kcal/mol) |
|---|---|
| C=N/C(=N/C#N)C(C)(N)NNC | 35.0 ± 0.8 |

Start: COC1=CC[C@]2(N1)OC[C@@H]2N

| product | barrier (kcal/mol) |
|---|---|
| C=O.COC1=CC/C(=C\N)N1 | 37.7 ± 0.8 |
| C=CN.COC1=CCC(=O)N1 | 57.1 ± 0.8 |
| COC1=CCC(OCC=N)N1 | 90.5 ± 0.8 |
| COC1=CCC(C=N)(OC)N1 | 92.8 ± 0.8 |